Calculated reactions (electronic energies, gas phase; products apart; closed-shell steps only; ±0.6 kcal/mol)

reactant: S[C@H]1CC[C@@H:1]([CH2:2][OH:3])CC1
product: SC1CC[C:1](=[CH2:2])CC1.[OH2:3]
bonds: broken C1–H4, C2–O3; formed O3–H4
barrier: 72 kcal/mol
reaction energy: 9 kcal/mol

reactant: OC[C@@H]1CC[C@H:2]([SH:3])[CH2:1]C1
product: OCC1CC[CH:2]=[CH:1]C1.[SH2:3]
bonds: broken C1–H4, C2–S3; formed S3–H4
barrier: 74 kcal/mol
reaction energy: 20 kcal/mol

reactant: OC[C@@H]1CC[C@H:3]([SH:4])[CH2:2][CH2:1]1
product: OC[C@@H]1CC[C@H:3]([CH2:2][SH:4])[CH2:1]1
bonds: broken C1–C2, C3–S4; formed C1–C3, C2–S4
barrier: 91 kcal/mol
reaction energy: 6 kcal/mol

reactant: S[C@H]1CC[C@@H:1]([CH2:2][OH:3])CC1
product: SC1CC[CH2:1]CC1.[CH2:2]=[O:3]
bonds: broken C1–C2, O3–H4; formed C1–H4
barrier: 93 kcal/mol
reaction energy: 19 kcal/mol